Easiest reactions found, calculated (electronic energies, gas phase; reactants and products apart; closed-shell steps only)

{"reactant": "C=CC#CC=O.CC1C(N)=C1N", "reactions_kcal_mol": [{"product": "C=CC#C[C@H]1O[C@]1(N)/C(N)=C/C", "barrier": 10.4, "reaction_energy": -46.5, "error": 0.8}]}
{"reactant": "C=NC1NC1=C=O", "reactions_kcal_mol": [{"product": "N=C1C=NCC1=O", "barrier": 26.2, "reaction_energy": -56.2, "error": 0.5, "type": "[3,3] sigmatropic shift"}, {"product": "C=N/C=[NH+]/C#C[O-]", "barrier": 27.3, "reaction_energy": -3.5, "error": 2.1, "type": "ring opening"}, {"product": "C=N/C=[NH+]\\C#C[O-]", "barrier": 32.6, "reaction_energy": -1.5, "error": 0.5, "type": "ring opening"}, {"product": "C=N[C@H]1[C@@H]2C(=O)N12", "barrier": 54.4, "reaction_energy": -5.2, "error": 0.5}]}
{"reactant": "C#CC12[CH-][S+]1O2.NCC1=C(O)N1", "reactions_kcal_mol": [{"product": "NCC12C=[C-]C34O[S+]3C4C1(O)N2", "barrier": 14.6, "reaction_energy": -68.4, "error": 0.9, "type": "[4+2] cycloaddition"}]}
{"reactant": "NC(=C=S)C1CCO1", "reactions_kcal_mol": [{"product": "NC1=CCCOC1=S", "barrier": 34.5, "reaction_energy": -43.1, "error": 0.6, "type": "[1,3] shift of a group"}, {"product": "N/C(C=S)=C/CC=O", "barrier": 48.3, "reaction_energy": -28.5, "error": 0.7}, {"product": "N=C(C=S)C1CCO1", "barrier": 53.7, "reaction_energy": -9.7, "error": 2.1, "type": "[1,3] hydrogen shift"}, {"product": "C=C.NC(=C=S)C=O", "barrier": 64.3, "reaction_energy": 2.0, "error": 2.1, "type": "retro-[2+2] cycloaddition"}]}
{"reactant": "C=C/C(=N\\C)ON=N", "reactions_kcal_mol": [{"product": "C=C/C(O)=N\\C.N#N", "barrier": 17.7, "reaction_energy": -81.2, "error": 0.6, "type": "loss of nitrogen"}, {"product": "C=N/C(=C\\C)ON=N", "barrier": 38.6, "reaction_energy": 1.5, "error": 0.6, "type": "[1,5] hydrogen shift"}]}
{"reactant": "C=CC1NN1.CO[C@]12C[C@H]1N2", "reactions_kcal_mol": [{"product": "CO[C@]12C[C@@]1(CCC1NN1)N2", "barrier": 88.1, "reaction_energy": -27.6, "error": 0.8, "type": "addition"}]}
{"reactant": "C=C1NOC1=S.FC(=S)C[SiH3]", "reactions_kcal_mol": [{"product": "FC1(C[SiH3])CC2=C(ON2)SS1", "barrier": 19.8, "reaction_energy": -13.2, "error": 0.8, "type": "[4+2] cycloaddition"}, {"product": "FC1(C[SiH3])SCC2=C(ON2)S1", "barrier": 19.8, "reaction_energy": -7.7, "error": 0.8, "type": "[4+2] cycloaddition"}, {"product": "F/C(=C\\[SiH3])SCC1NOC1=S", "barrier": 29.4, "reaction_energy": -14.0, "error": 0.8, "type": "addition"}, {"product": "FC(=S)C[SiH2]CC1=C(S)ON1", "barrier": 38.3, "reaction_energy": -15.9, "error": 0.8, "type": "addition"}]}
{"reactant": "CC#CC(C)(CC)CCOC", "reactions_kcal_mol": [{"product": "C=C.CC=C=C(C)CCOC", "barrier": 59.6, "reaction_energy": 27.1, "error": 0.5, "type": "loss of ethylene"}, {"product": "C=COC.CC=C=C(C)CC", "barrier": 62.5, "reaction_energy": 19.7, "error": 0.5}]}
{"reactant": "CC1OCSNP1", "reactions_kcal_mol": [{"product": "C/C=P/NSCO", "barrier": 58.1, "reaction_energy": 6.0, "error": 0.5}, {"product": "C=[O+]C(C)PN[S-]", "barrier": 58.8, "reaction_energy": 51.5, "error": 2.1, "type": "ring opening"}, {"product": "C/C=P\\NSCO", "barrier": 60.7, "reaction_energy": 6.7, "error": 0.5}, {"product": "CC1OC[NH+]([S-])P1", "barrier": 60.8, "reaction_energy": 21.5, "error": 2.1, "type": "[1,2] shift of a group"}, {"product": "C=CPNSCO", "barrier": 66.5, "reaction_energy": 11.3, "error": 0.5}, {"product": "CC(OC=S)PN", "barrier": 67.6, "reaction_energy": -6.5, "error": 0.5}]}
{"reactant": "CC/C=C/N=N.NOc1ccco1", "reactions_kcal_mol": [{"product": "CC/C=C/N1N[C@H]2C=C[C@]1(ON)O2", "barrier": 23.1, "reaction_energy": -5.2, "error": 0.9, "type": "[4+2] cycloaddition"}, {"product": "CCC[C@H](N=N)[C@@H]1C=C=C(ON)O1", "barrier": 77.5, "reaction_energy": 27.2, "error": 0.9, "type": "addition"}]}
{"reactant": "CC[C@H](N)N(S)[C@H](O)NC", "reactions_kcal_mol": [{"product": "CCC(N)N(S)C=O.CN", "barrier": 37.9, "reaction_energy": 0.4, "error": 0.7, "type": "loss of methylamine"}, {"product": "CCC(N)NS.CNC=O", "barrier": 42.8, "reaction_energy": -2.9, "error": 0.7}, {"product": "C/N=C\\O.CCC(N)NS", "barrier": 50.3, "reaction_energy": 12.1, "error": 0.7}, {"product": "CCC(N)/N=C/NC.OS", "barrier": 58.0, "reaction_energy": 16.2, "error": 0.8}]}
{"reactant": "C=C(Cl)C(C)=O.C[C@H](N)[C@H](C)N", "reactions_kcal_mol": [{"product": "C/C(O)=C(\\Cl)CC[C@H](N)[C@H](C)N", "barrier": 58.1, "reaction_energy": -16.3, "error": 0.8, "type": "addition"}, {"product": "CC(=O)[C@](C)(Cl)[C@@](C)(N)[C@H](C)N", "barrier": 86.4, "reaction_energy": -21.4, "error": 2.2, "type": "addition"}]}